Computed reactions, easiest found (electronic energies, gas phase; relative to separate molecules; products in contact; machine-learned potential)

Reactant: C#CCC(N)Br.NC(=S)C1=CS1
Product: NC(=S)[C@]1(C=C=C[C@H](N)Br)CS1
Barrier: 20.7 ± 0.8 kcal/mol
Reaction energy: -53.1 ± 0.8 kcal/mol

Reactant: C#CCC(N)Br.NC(=S)C1=CS1
Product: C#C/C=C\N.NC(=S)C1=[S+]C1.[Br-]
Barrier: 30.6 ± 2.2 kcal/mol
Reaction energy: 12.5 ± 2.2 kcal/mol